Loss of acetone: 4 computed examples (gas phase, electronic energies; closed-shell steps only; from a machine-learned potential, ±0.8 kcal/mol)

barrier in kcal/mol
C=C[C@@H](C)[C@@H](S)C(C)(C)O>>C=CC(C)CS.CC(C)=O  95
C=C(C(=C)C(C)(C)O)C(F)=S>>C=C=C(C)C(F)=S.CC(C)=O  56
CC/N=C/N(CC)OC(C)C>>CC(C)=O.CC/N=C/NCC  43
C=C(C(=C)C(C)(C)O)C(F)=S>>C=CC(=C)C(F)=S.CC(C)=O  83